Calculated reaction energies (gas phase, no zero-point energy; products apart; machine-learned potential, ±0.8 kcal/mol)

**C=CC1=C(Br)SC(C)(OC)O1**
  CO[C@]1(C)OC2=CC[C@@]2(Br)S1   ΔE +22.4 kcal/mol
  C=CC(C)(OC(C)=O)C(=S)Br   ΔE -12.8 kcal/mol
  C=CC1=C(Br)SC(=C)O1.CO   ΔE +25.4 kcal/mol